Isomers, calculated energies in eV (gas phase, electronic energies; best shapes found; ±0.019 eV)

| isomer | energy |
|---|---|
| COC1=C(C)OC(=O)OCC1 | 0.00 |
| C=C(C(=O)O)C1(OC)CCO1 | 0.24 |
| CO[C@]1([C@]2(C)OC2=O)CCO1 | 1.20 |